Isomers, calculated energies in kcal/mol (gas phase, no zero-point energy; best shapes found)

isomer,energy
C[C@H]1CCS[C@@H]1CO,0.0
CC(CC=O)CCS,9.3 ± 0.6
C/C(=C\CO)CCS,20.0 ± 0.6
C[C@@H](CCS)[C@H]1CO1,29.3 ± 0.6

isomer,energy
C=C(C)C(=C)C#[N+][O-],0.0
C=C1CC(C)=C1N=O,16.3 ± 2.1
C=C=C(N=O)C(=C)C,24.0 ± 0.6

isomer,energy
CC(Br)C(=O)CO,0.0
C=C(OC)C(O)Br,18.6 ± 0.5
COC/C(O)=C\Br,24.1 ± 0.5
CO/C(=C/Br)CO,25.9 ± 0.5
CO/C=C(/Br)CO,27.6 ± 0.5
COC1(CBr)CO1,32.4 ± 0.5
C[OH+]/C(=[C-]/Br)CO,100.6 ± 0.5

isomer,energy
CCC(P)C(C)=N,0.0
CC/C(P)=C(\C)N,1.1 ± 0.5
CC/C=C(/C)NP,1.6 ± 0.5
C=C(N)C(P)CC,3.9 ± 0.5
CC[C@@H]1P[C@]1(C)N,4.5 ± 0.5

isomer,energy
C/C(C=O)=C/CN,0.0
C/C(=C/C=N)CO,1.5 ± 0.5
CC1=CCNOC1,31.0 ± 0.5

isomer,energy
C1C[C@@H]2CS[Si@@H]2C1,0.0
C1=CS[SiH2]CCC1,9.4 ± 0.5
S=CC1CCC[SiH2]1,25.3 ± 0.5
S/C=C1/CCC[SiH2]1,26.8 ± 0.5
S[C@@H]1[C@H]2C[SiH2][C@@H]1C2,37.9 ± 0.5
[SiH3]CCCC=C=S,50.5 ± 0.5

isomer,energy
O[C@H]1[C@H]2CN[Si@@H]1N=C2Br,0.0
BrC1=NN2CC1CO[SiH2]2,11.7 ± 0.6
O=C[SiH2]N1CCC(Br)=N1,43.9 ± 0.6
O[C@@H]1[SiH2]N2C[C@H]1C(Br)=N2,48.3 ± 0.6
CC1=C(Br)N=N[SiH2]C1O,64.0 ± 0.6
O[C@@H]1[SiH-]N2C[C@H]1C(Br)=[NH+]2,96.9 ± 0.7

isomer,energy
C=C=C(C=N)CC,0.0
C#CC(C=N)CC,6.5 ± 0.5
C=C1NC=C1CC,7.9 ± 0.5
CCC1=CN=C1C,28.1 ± 0.5

isomer,energy
C=C1N=C(C)CC1O,0.0
C=C1N[C@@]2(C)C[C@@H]1O2,27.0 ± 0.6
C=C1[NH+]=C(C)CC1[O-],49.1 ± 0.6

isomer,energy
N/N=C1/NC(=S)C(N)CCO1,0.0
NNC1=N[C@@]2(S)[C@H](N)[C@H]2CO1,21.2 ± 0.8
N/N=C1/N[C@@]2(S)[C@H](N)[C@H]2CO1,23.9 ± 0.8